Calculated relative energies of isomers, kcal/mol (gas phase, electronic energies; best shapes found; ±0.6 kcal/mol)

isomer,energy
C=C(/C=N/C(C)=O)CO,0.0
C=C1COC(C)(O)C1=N,1.9
C=C(CO)C(=N)C(C)=O,5.7
C=C(O)C(=N)C(=C)CO,13.1
CC(=O)C1=NC1(C)CO,26.8